CC(=O)NCO with 9 partners: lowest computed barriers found (gas phase, electronic energies; reactants and products apart)

| partner | products | barrier (kJ/mol) | reaction energy (kJ/mol) |
|---|---|---|---|
| formonitrile oxide | CC1(NCO)OC=NO1 | 76 ± 3 | -97 ± 3 |
| hydrogen fluoride | CC(O)(F)NCO | 84 ± 2 | 14 ± 2 |
| methylamine | C=O.CC(=N)O.CN | 88 ± 2 | 127 ± 2 |
| nitrone | CN1COC(C)(NCO)O1 | 92 ± 3 | -3 ± 3 |
| acetic acid | CC(=O)OC(C)(O)NCO | 109 ± 3 | 32 ± 3 |
| ozone | CC(=O)N(CO)OOO | 118 ± 9 | -56 ± 3 |
| silane | CC(NCO)O[SiH3] | 143 ± 2 | -85 ± 2 |
| 1-methoxybutadiene | CO[C@@H]1C=CC[C@](C)(NCO)O1 | 148 ± 4 | -32 ± 4 |
| ammonia | CC(N)(O)NCO | 174 ± 2 | 24 ± 2 |